Easiest reactions found, calculated (electronic energies, gas phase; closed-shell steps only; from a machine-learned potential)

CC(=O)[C@@]1(C)N[C@@H]1CN
- CC(=O)C(C)C(=N)CN: ΔE = -0.63 ± 0.03 eV, barrier 2.70 ± 0.09 eV
- C/C(O)=C(\C)C(=N)CN: ΔE = -0.65 ± 0.03 eV, barrier 2.77 ± 0.09 eV
- CC(=O)/C(C)=C(\N)CN: ΔE = -0.88 ± 0.03 eV, barrier 2.82 ± 0.03 eV